Calculated reactions, lowest barriers found (gas phase, no zero-point energy; products apart; closed-shell steps only)

From CC(=O)Cn1ccc(=O)cc1

| product | reaction energy (kcal/mol) | barrier (kcal/mol) | kind |
|---|---|---|---|
| C/C(O)=C\n1ccc(=O)cc1 | +8.9 ± 0.8 | 64.4 ± 0.8 | [1,3] hydrogen shift |
| C=C(O)Cn1ccc(=O)cc1 | +9.2 ± 0.8 | 69.6 ± 0.8 | [1,3] hydrogen shift |
| C=C1CN2C=CC(=O)CC2O1 | +16.4 ± 0.8 | 71.0 ± 0.8 |  |
| C#C.CC(=O)C/N=C/C=C=O | +76.0 ± 0.8 | 99.3 ± 0.8 | retro-[4+2] cycloaddition |


From O=c1ccn(-c2ccncc2)cc1

| product | reaction energy (kcal/mol) | barrier (kcal/mol) | kind |
|---|---|---|---|
| C#C.O=C=C/C=N/c1ccncc1 | +75.0 ± 0.9 | 96.8 ± 0.9 | retro-[4+2] cycloaddition |


From COCn1ccc(=O)cc1

| product | reaction energy (kcal/mol) | barrier (kcal/mol) | kind |
|---|---|---|---|
| CO/C=[N+]1\C=CC([O-])=CC1 | +61.9 ± 0.7 | 94.9 ± 2.2 | [1,3] hydrogen shift |
| C#C.COC/N=C/C=C=O | +78.1 ± 0.7 | 101.7 ± 0.8 | retro-[4+2] cycloaddition |
| C=CN(C=C=C=O)COC | +49.0 ± 0.7 | 119.6 ± 0.7 |  |


From CC#Cn1ccc(=O)cc1

| product | reaction energy (kcal/mol) | barrier (kcal/mol) | kind |
|---|---|---|---|
| CC#CN1C=C=C(O)C=C1 | +43.0 ± 0.7 | 62.2 ± 0.7 | [1,3] hydrogen shift |
| C=C[C]n1ccc(=O)cc1 | +27.9 ± 0.7 | 72.1 ± 0.7 | [1,2] hydrogen shift |
| C#C.CC#C/N=C/C=C=O | +71.9 ± 0.7 | 92.7 ± 0.7 | retro-[4+2] cycloaddition |
| CC#C[N+]1=CCC([O-])=C=C1 | +79.8 ± 0.7 | 109.2 ± 0.7 | hydrogen shift |